Calculated reactions and barriers (electronic energies, gas phase; products apart; closed-shell steps only)

O=[C:1](Cc1ccccc1)[S:2]CC[NH2:3]>>O=[C:1](Cc1ccccc1)[NH:3]CC[SH:2]
broken C1–S2, N3–H4; formed C1–N3, S2–H4
barrier 32.4 ± 0.9 kcal/mol, ΔE -8.6 ± 0.9 kcal/mol

O=C(Cc1ccccc1)S[CH2:1][CH2:2][NH2:3]>>O=C(Cc1ccccc1)S[CH3:1].[CH2:2]=[NH:3]
broken C1–C2, N3–H4; formed C1–H4
barrier 104.4 ± 0.9 kcal/mol, ΔE 22.9 ± 0.9 kcal/mol

COc1ccc(CC(=[O:1])[S:2][CH2:3][NH2:4])cc1>>COc1ccc(CC([OH:1])=[S:2])cc1.[CH2:3]=[NH:4]
broken S2–C3, N4–H5; formed O1–H5
barrier 29.1 ± 1.0 kcal/mol, ΔE 28.2 ± 1.0 kcal/mol

NCSC(=O)Cc1cc[c:1]([O:2][CH3:3])cc1>>NCSC(=O)Cc1cc[cH:1]cc1.[O:2]=[CH2:3]
broken C1–O2, C3–H4; formed C1–H4
barrier 111.2 ± 1.0 kcal/mol, ΔE 15.6 ± 1.0 kcal/mol

ClCC(=[O:1])[S:2][CH3:3]>>ClCC([O:1][CH3:3])=[S:2]
broken S2–C3; formed O1–C3
barrier 64.7 ± 0.4 kcal/mol, ΔE 14.0 ± 0.4 kcal/mol

C[S:3][C:2](=O)[CH2:1]Cl>>C[SH:3].O=[C:2]=[CH:1]Cl
broken C1–H4, C2–S3; formed S3–H4
barrier 65.5 ± 0.4 kcal/mol, ΔE 41.8 ± 0.4 kcal/mol

CSC(=[O:1])[CH2:2]Cl>>CS/C([OH:1])=[CH:2]\Cl
broken C2–H3; formed O1–H3
barrier 67.7 ± 0.4 kcal/mol, ΔE 20.4 ± 0.4 kcal/mol

C[S:3][C:2](=O)[CH2:1][Cl:4]>>C[S:3][CH2:1][C:2](=O)[Cl:4]
broken C1–Cl4, C2–S3; formed C1–S3, C2–Cl4
barrier 73.5 ± 0.4 kcal/mol, ΔE 0.4 ± 0.4 kcal/mol

CS[C:2]([CH2:1][Cl:4])=[O:3]>>CS[C:2]1([Cl:4])[CH2:1][O:3]1
broken C1–Cl4; formed C1–O3, C2–Cl4
barrier 79.3 ± 0.4 kcal/mol, ΔE 33.5 ± 0.4 kcal/mol

O=[C:2]([CH2:1]Cl)[S:3][CH3:4]>>Cl[CH3:1].[O+]#[C-:2].[S:3]=[CH2:4]
broken C1–C2, C2–S3, C4–H5; formed C1–H5
barrier 81.2 ± 0.4 kcal/mol, ΔE 37.2 ± 0.4 kcal/mol

CC(=[O:1])[S:2][CH2:3][CH:4]1CC1>>C1C[C:4]1=[CH2:3].CC([OH:1])=[S:2]
broken S2–C3, C4–H5; formed O1–H5
barrier 65.3 ± 0.6 kcal/mol, ΔE 38.6 ± 0.6 kcal/mol

O=[C:2]([CH3:1])[S:3]CC1CC1>>C1CC1C[SH:3].O=[C:2]=[CH2:1]
broken C1–H4, C2–S3; formed S3–H4
barrier 68.9 ± 0.6 kcal/mol, ΔE 35.5 ± 0.6 kcal/mol

C[C:1](=O)[S:2]C[CH:3]1C[CH2:4]1>>C[C:1](=O)[CH2:4]C[CH:3]1C[S:2]1
broken C1–S2, C3–C4; formed C1–C4, S2–C3
barrier 72.2 ± 0.6 kcal/mol, ΔE -4.4 ± 0.6 kcal/mol

CC(=O)SC[CH:1]1[CH2:2][CH2:3]1>>CC(=O)SC[C:1]([CH3:2])=[CH2:3]
broken C1–H4, C2–C3; formed C2–H4
barrier 72.4 ± 2.1 kcal/mol, ΔE -8.6 ± 0.6 kcal/mol

C[C:1](=O)[S:2]CC1C[CH2:3]1>>C[C:1](=O)[C@@H:3]1C[C@@H]1C[SH:2]
broken C1–S2, C3–H4; formed C1–C3, S2–H4
barrier 78.9 ± 0.6 kcal/mol, ΔE 3.4 ± 0.6 kcal/mol

CC(=O)[S:1][CH2:2][CH:3]1CC1>>C1C[C:3]1=[CH2:2].CC(=O)[SH:1]
broken S1–C2, C3–H4; formed S1–H4
barrier 83.6 ± 2.1 kcal/mol, ΔE 36.7 ± 0.6 kcal/mol